Computed reactions, easiest found (electronic energies, gas phase; products in contact; machine-learned potential)

product, barrier, reaction energy (kcal/mol)

# O=C=C(C#CC1CO1)N1CO1
O=C1OCN=C1C#CC1CO1	12.7 ± 2.1	-83.4 ± 0.8  ([1,3] shift of a group)
O=C/N=C(/C#CC1CO1)C=O	13.1 ± 0.8	-59.2 ± 0.8

---

# O=C(C[O-])CCCl
O=C1CCOC1.[Cl-]	3.8 ± 0.5	-35.0 ± 0.5  (loss of chloride)
C=CC(=O)CO.[Cl-]	14.9 ± 0.5	-36.5 ± 0.5  (loss of chloride)
C=C.O=C1CO1.[Cl-]	39.1 ± 0.5	2.0 ± 0.5
[O-]/C(=C/O)CCCl	42.2 ± 0.5	2.0 ± 0.5  ([1,2] hydrogen shift)
CC1OCC1=O.[Cl-]	50.6 ± 0.5	-15.6 ± 0.5  (loss of chloride)

---

# CC(=O)C([O-])c1ccc(C)cc1
C=C([O-])C(O)c1ccc(C)cc1	17.2 ± 0.5	-5.5 ± 0.5  ([1,4] hydrogen shift)
CC(=O)C(O)c1[c-]cc(C)cc1	19.2 ± 0.5	17.8 ± 0.5  ([1,4] hydrogen shift)
C/C([O-])=C(\O)c1ccc(C)cc1	40.4 ± 0.5	-4.7 ± 0.5  ([1,2] hydrogen shift)
CC(=O)C1OC2(C)C=C[C-]1C=C2	86.8 ± 0.5	74.1 ± 0.5  (ring closure (ring of 6))

---

# S=NS[C@@]12N[C@H]1O2
N=C(C=O)SN=S	3.3 ± 2.1	-71.7 ± 2.1
N=CC(=O)SN=S	6.8 ± 2.1	-71.1 ± 2.1